Calculated barriers (electronic energies, gas phase; relative to separate molecules; closed-shell steps only)

Start: BC/C=C(/C)F.C#CNCO

| product | barrier (kcal/mol) |
|---|---|
| B/C=C/C(C)(F)C(=C)NCO | 29.4 ± 0.8 |
| B/C=C\C(C)(F)C(=C)NCO | 34.9 ± 0.8 |

Start: C=C(/C(C)=N/CC)N(C)C

| product | barrier (kcal/mol) |
|---|---|
| C=[N+](C)[C-](C)/C(C)=N/CC | 73.9 ± 0.7 |

Start: CS[C@]1(O)SC(=S)C[C@H]1C

| product | barrier (kcal/mol) |
|---|---|
| CSC(=O)C(C)CC(=S)S | 32.2 ± 0.8 |
| CC1CC(=S)SC1=O.CS | 46.3 ± 0.7 |
| CS[C@]1(O)SC(S)=C[C@H]1C | 62.3 ± 0.7 |
| C=CC(O)(SC)SC(=C)S | 67.8 ± 0.7 |

Start: CNc1sc(O)nc1C

| product | barrier (kcal/mol) |
|---|---|
| CNc1sc(=O)[nH]c1C | 41.6 ± 0.6 |
| C[NH+]=C=C(C)/N=C(/O)[S-] | 46.4 ± 0.6 |
| CN/C(S)=C(\C)N=C=O | 60.1 ± 0.7 |
| C=C(/N=C/O)C(=S)NC | 69.5 ± 0.7 |
| C/N=C/C(C)=N\C(O)=S | 72.7 ± 0.7 |
| CC1=N[C@H](O)S[C@@]12CN2 | 91.6 ± 0.6 |

Start: C#C/C(O)=C/O.ONC(S)PCl

| product | barrier (kcal/mol) |
|---|---|
| C=C=C(O)[C@H](O)P(Cl)[C@H](S)NO | 30.5 ± 0.8 |
| C#CC(O)(CO)[SH+][C-](NO)PCl | 48.2 ± 2.2 |

Start: CC1OOCCN1N

| product | barrier (kcal/mol) |
|---|---|
| CC(=O)N(N)CCO | 41.8 ± 2.1 |
| CC(O)N(N)CC=O | 46.9 ± 2.1 |
| C=CN(N)C(C)OO | 84.7 ± 0.6 |

Start: NO[C@H]1C(=O)[C@@H]2O[C@H]12

| product | barrier (kcal/mol) |
|---|---|
| NO/C=C/OC=C=O | 29.1 ± 0.6 |
| NO/C=C\OC=C=O | 56.2 ± 2.1 |
| N=O.OC1=C[C@H]2O[C@@H]12 | 61.6 ± 0.6 |
| N.O=C1C(=O)[C@H]2O[C@@H]12 | 65.8 ± 0.6 |

Start: CC1(C)CCC(C=O)C1

| product | barrier (kcal/mol) |
|---|---|
| C=CC(C)(C)C/C=C\O | 66.7 ± 0.4 |
| CC1(C)CC/C(=C/O)C1 | 72.8 ± 0.4 |
| CC1(C)CCC(=O)CC1 | 75.0 ± 2.0 |
| C=O.CC1(C)CC=CC1 | 77.7 ± 0.4 |
| CC1(C)CCCC1.[C-]#[O+] | 83.7 ± 0.4 |
| CCC(C)(C)CC=C=O | 97.4 ± 0.4 |

Start: CN(C)C#CCN

| product | barrier (kcal/mol) |
|---|---|
| C#CN(C)C.C=N | 79.1 ± 0.5 |
| CN(C)/C=C1\CN1 | 83.9 ± 2.1 |

Start: CCO[SiH2]O.O=C(Cl)NCS

| product | barrier (kcal/mol) |
|---|---|
| CCO[Si@H](O)O[C@H](Cl)NCS | 31.1 ± 0.8 |
| CCO[SiH2]OC(O)(Cl)NCS | 45.0 ± 0.8 |

Start: CCCC(C)(O)C(F)=S

| product | barrier (kcal/mol) |
|---|---|
| CCCC1(C)OC1=S.F | 52.1 ± 0.6 |
| C[C@]1(O)CCC[C@@]1(F)S | 64.5 ± 0.6 |
| C=C(CCC)C(F)=S.O | 74.1 ± 0.6 |
| CC1(O)CCCC1=S.F | 77.5 ± 0.6 |
| CC(=O)C(F)=S.CCC | 93.5 ± 0.7 |
| C.CCCC(=O)C(F)=S | 96.3 ± 0.6 |

Start: O[C@H]1[C@H]2CO[C@@H]12

| product | barrier (kcal/mol) |
|---|---|
| C=CC(O)C=O | 35.7 ± 0.4 |
| O=CC1CCO1 | 69.3 ± 0.2 |